[1,5] hydrogen shift, calculated barrier and reaction energy (electronic energies, gas phase; closed-shell steps only; from a machine-learned potential)

(barrier, reaction energy; kcal/mol)
CC1CC(N)=C1C=O | CC1CC(=N)/C1=C\O | 14 ± 1 | 5 ± 1
C=CC(=C)C#CC | C=C=C=C(C)C=C | 73 ± 1 | 9 ± 1
CC1=C(N=O)C(=N)CC1 | C=C1CCC(=N)/C1=N/O | 26 ± 2 | -9 ± 2
CC1(S)CN=C1C(F)=S | CC1(S)C=N/C1=C(/F)S | 69 ± 1 | 11 ± 1
O=C1COCC=C1Cl | OC1=C(Cl)C=COC1 | 82 ± 1 | 3 ± 1
Cc1nc(C)c(=S)n(C)c1C | C=C1N=C(C)C(C)N(C)C1=S | 76 ± 1 | 15 ± 1